Calculated reactions and barriers (gas phase, no zero-point energy; reactants and products apart; closed-shell steps only)

C1CC12SN[O:3]2.S=C1[CH:1]2C(=S)[N:2]12 → S=C1[CH:1]([O+:3]2NSC23CC3)C([S-])=[N:2]1 (two become one): broken C1–N2; formed C1–O3; barrier -37 ± 4 kJ/mol   reaction energy -72 ± 4 kJ/mol

O[SiH2][C:1](F)([OH:2])[Cl:3] → O[SiH2][C:1](F)=[O:2].[ClH:3] (loss of hydrogen chloride): broken C1–Cl3, O2–H4; formed Cl3–H4; barrier 84 ± 2 kJ/mol   reaction energy -6 ± 2 kJ/mol

O[SiH2:1][C:2](O)(F)[Cl:3] → O[Si@H:1]([C@@H:2](O)F)[Cl:3] (rearrangement): broken Si1–H4, C2–Cl3; formed Si1–Cl3, C2–H4; barrier 114 ± 2 kJ/mol   reaction energy -151 ± 2 kJ/mol

O[SiH2][C:1](Cl)([OH:2])[F:3] → O[SiH2][C:1](Cl)=[O:2].[FH:3] (loss of hydrogen fluoride): broken C1–F3, O2–H4; formed F3–H4; barrier 176 ± 2 kJ/mol   reaction energy -1 ± 2 kJ/mol

O[SiH2:1][C:2](O)(F)[Cl:3] → O/[SiH:1]=[C:2](\O)F.[ClH:3] (loss of hydrogen chloride): broken Si1–H4, C2–Cl3; formed Cl3–H4; barrier 240 ± 2 kJ/mol   reaction energy 198 ± 2 kJ/mol

OC(F)(Cl)[SiH2:2][OH:1] → OC(F)(Cl)[SiH:2]=[O:1].[H:3][H:4] (loss of hydrogen): broken O1–H3, Si2–H4; formed H3–H4; barrier 298 ± 2 kJ/mol   reaction energy 218 ± 2 kJ/mol

O=C[N:2]([CH2:1]OC(F)(F)F)[CH2:3]C#[N:4] → C(=[CH2:3])=[NH:4].O=C/[N:2]=[CH:1]/OC(F)(F)F (fragmentation): broken C1–H5, N2–C3; formed N4–H5; barrier 327 ± 4 kJ/mol   reaction energy 193 ± 4 kJ/mol

O=[CH:2][N:1](COC(F)(F)F)[CH2:3]C#[N:4] → C(=[CH2:3])=[NH:4].O=[C:2]=[N:1]COC(F)(F)F (fragmentation): broken N1–C3, C2–H5; formed N4–H5; barrier 367 ± 4 kJ/mol   reaction energy 137 ± 4 kJ/mol

N#C[CH2:3][N:1](COC(F)(F)F)[CH:2]=O → N#C/[CH:3]=[N:1]/COC(F)(F)F.O=[CH2:2] (loss of formaldehyde): broken N1–C2, C3–H4; formed C2–H4; barrier 397 ± 4 kJ/mol   reaction energy 170 ± 4 kJ/mol